Isomers by computed energy, kcal/mol (electronic energies, gas phase; best shapes found)

C=C1C=CC2(CP2)O1  0.0
O=C1CPCC2=CC12  12.8 ± 0.6
c1cc2oc1CPC2  40.9 ± 0.6
C1=C2CP3CC3(C1)O2  53.5 ± 0.6

---

C/C=C(\O)CCNP=O  0.0
CC1C(O)=CCNP1O  1.8 ± 0.6
CC/C(O)=C/CNP=O  3.0 ± 0.6
C/C=C(\O)C1CNP1O  17.7 ± 0.6
CC/C(O)=C\C/N=P\O  19.7 ± 0.6

---

CCC[Si](C)(O)N/C=N/C  0.0
CCCN[Si](C)(O)/C=N/C  16.7 ± 0.7
CCC[Si](C)(/C=N/C)NO  87.7 ± 0.7

---

O=C(Cl)C1N=CC=C1Cl  0.0
O=C(Cl)C1=NCC=C1Cl  0.5 ± 0.6
O=C(Cl)C1=NC=CC1Cl  3.4 ± 0.6
C=C1N=C(C(=O)Cl)C1Cl  28.0 ± 0.6
O=C(Cl)C1=N[C@H]2C[C@@]12Cl  47.4 ± 0.6
O=C(Cl)C1=C(Cl)C2CN12  48.8 ± 0.6
O=C=C1C(Cl)=CN1CCl  57.7 ± 0.6

---

C=C[C@]12C[C@@]1(OC)CCC2=O  0.0
C=CC(=O)/C(=C\C)C(=C)OC  7.1 ± 0.4
C=C(OC)/C(=C/C)CC=C=O  11.7 ± 0.4
C=CC1(C(=C)OC)CCC1=O  12.1 ± 0.4

---

CC[C@]1(C)S[C@H]1B(O)Cl  0.0
CC[C@]1(C)S[C@@H]1B(O)Cl  2.3 ± 0.6
CCC(C)(Cl)C(=S)BO  39.7 ± 0.6
CC[C@](C)(Cl)[C@@]1(S)BO1  67.7 ± 0.6
CCC(C)(Cl)[BH-](O)C#[S+]  71.2 ± 0.6

---

FC1NSCC(=P)N1  0.0
N=C(F)/N=C(/P)CS  2.3 ± 0.6
FC1N=C(P)CSN1  3.6 ± 0.6
CSNC(F)N=C=P  17.6 ± 0.6

---

O=C1OCCOC1=O  0.0
O=C1COC(=O)C1O  2.9 ± 0.3
O=C1OC=CC1(O)O  5.6 ± 0.4
O=C1OCC(O)C1=O  6.0 ± 0.3
O=CC1(O)COC1=O  15.8 ± 0.3
O=C1OC[C@H]2O[C@@]12O  17.9 ± 0.3

---

OC(CCl)C1=CCC=NC1  0.0
O[C@H](CCl)[C@H]1C=N[C@H]2C[C@@H]12  10.3 ± 0.7
O[C@H](CCl)[C@@]12CC=CN1C2  15.6 ± 0.7
OC(CCl)C1=CCC=[NH+][CH-]1  21.4 ± 0.7
[O-]C(CCl)C1=CCC=[NH+]C1  54.7 ± 0.7

---

CO/C([O-])=C/CC(F)(F)F  0.0
CO[C@]([O-])(F)[C@@H]1CC1(F)F  23.4 ± 0.7
[CH2-][OH+]/C([O-])=C/CC(F)(F)F  67.9 ± 0.7